Easiest reactions found, calculated (gas phase, electronic energies; reactants and products apart; from a machine-learned potential)

# C=CC(=O)CC(N)=O.[CH2-][S+](C)C
* C[S+](C)CC/C=C(\[O-])CC(N)=O, barrier 0.7 ± 0.8 kcal/mol, energy change -30.5 ± 0.8 kcal/mol
* [CH2-]C(C[S+](C)C)C(=O)CC(N)=O, barrier 25.4 ± 0.8 kcal/mol, energy change 10.6 ± 0.8 kcal/mol
# C[C@@H](N)S[C@H]1C[C@@H]1CN
* CC=N.NC[C@H]1C[C@@H]1S, barrier 46.4 ± 0.6 kcal/mol, energy change 19.7 ± 0.6 kcal/mol
* CC(N)S/C=C/CCN, barrier 71.2 ± 2.1 kcal/mol, energy change -5.5 ± 0.6 kcal/mol
* C=CS[C@H]1C[C@@H]1CN.N, barrier 75.0 ± 0.6 kcal/mol, energy change 18.3 ± 0.6 kcal/mol
* C=C[C@H](CN)S[C@@H](C)N, barrier 77.8 ± 0.7 kcal/mol, energy change -1.9 ± 0.6 kcal/mol
# C=C/C(N)=C(\Cl)C(C)=C=O
* C=CC1(N)C(=O)C(C)=C1Cl, barrier 32.2 ± 0.7 kcal/mol, energy change 1.0 ± 0.7 kcal/mol
* C=CC(=N)/C(Cl)=C(/C)C=O, barrier 36.4 ± 0.7 kcal/mol, energy change -2.3 ± 0.7 kcal/mol
* CC1=C(Cl)C(N)=CCC1=O, barrier 47.2 ± 2.1 kcal/mol, energy change -30.3 ± 0.7 kcal/mol
# CC(=O)N(C)/N=C(\C)S
* CC(=O)N(C)NC(C)=S, barrier 27.5 ± 0.6 kcal/mol, energy change -7.8 ± 0.6 kcal/mol
* C=C(S)[N-]/[N+](C)=C(/C)O, barrier 37.2 ± 0.6 kcal/mol, energy change 31.6 ± 0.6 kcal/mol
* C=C1OC(C)(S)NN1C, barrier 64.8 ± 0.6 kcal/mol, energy change 20.0 ± 0.7 kcal/mol
* C=C(O)N(C)/N=C(\C)S, barrier 65.4 ± 0.7 kcal/mol, energy change 22.9 ± 0.6 kcal/mol
* C=C=O.CN/N=C(\C)S, barrier 71.6 ± 0.7 kcal/mol, energy change 37.9 ± 0.6 kcal/mol
* C.C=C(S)/N=N/C(C)=O, barrier 80.7 ± 2.1 kcal/mol, energy change 31.7 ± 0.6 kcal/mol